Computed reactions and their energies (electronic energies, gas phase; relative to separate molecules; machine-learned potential, ±0.03 eV)

{"reactant": "CP(C)C1=CC(=O)NC1=O.Cl", "reactions_ev": [{"product": "CP(C)C1=CC(O)(Cl)NC1=O", "reaction_energy": 0.22, "type": "addition"}, {"product": "CP(C)[C@H]1C(=O)NC(=O)[C@@H]1Cl", "reaction_energy": -0.59, "type": "addition"}, {"product": "CP(C)/C=C/C(=O)NC(=O)Cl", "reaction_energy": 0.32}]}